Lowest calculated barriers found (gas phase, no zero-point energy; relative to the pair in contact; products in contact; ±0.9 kcal/mol)

reaction, barrier, reaction energy (kcal/mol)
CC(=O)[O-].CC(C)CS(=O)(=O)Cl -> CC(=O)O.CC(C)C=S(=O)([O-])Cl | 8.0 | +6.4
CC(=O)[O-].CC(C)CS(=O)(=O)Cl -> CC(=O)OS(=O)(=O)CC(C)C.[Cl-] | 8.2 | -9.7
CC(=O)[O-].CC(C)CS(=O)(=O)Cl -> CC(=O)OCC(C)C.O=S([O-])Cl | 19.7 | -23.6
CC(=O)[O-].CC(C)CS(=O)(=O)Cl -> C=S(=O)([O-])Cl.CC(=O)OC(C)C | 82.3 | +15.6
CC(=O)[O-].COC(=O)CS(=O)(=O)Cl -> CC(=O)O.CO/C([O-])=C/S(=O)(=O)Cl | 0.5 | -15.0
CC(=O)[O-].COC(=O)CS(=O)(=O)Cl -> COC(C)=O.O=C([O-])CS(=O)(=O)Cl | 17.7 | -10.7
CC(=O)[O-].COC(=O)CS(=O)(=O)Cl -> COC(=O)CS(=O)(=O)OC(C)=O.[Cl-] | 37.0 | -20.4